Lowest calculated barriers found (gas phase, electronic energies; from a machine-learned potential)

**OC1=C=NCCC1=S**

| product | barrier (kcal/mol) | reaction energy (kcal/mol) |
|---|---|---|
| [O-]C1=C=NCCC1=[SH+] | 18.2 ± 2.1 | +12.8 ± 2.1 |
| N#CC1(O)CCC1=S | 32.7 ± 2.1 | -25.3 ± 0.6 |
| O=C1C=NCCC1=S | 41.5 ± 0.6 | -34.0 ± 0.6 |
| OC1=C=[NH+]CC=C1[S-] | 53.2 ± 0.6 | +10.6 ± 2.1 |